[R]C1CN1 with hydrogen chloride: calculated barriers for 5 substituents R (electronic energies, gas phase; relative to separate molecules; lowest routes found; ±0.6 kcal/mol)

R = acetoxy: CC(=O)OC1CN1.Cl → CC(=O)OC(N)CCl

barrier, kcal/mol
CC(C)(C)C1CN1.Cl → CC(C)(C)C(N)CCl: 29
CCC1CN1.Cl → CCC(N)CCl: 30
CC(=O)OC1CN1.Cl → CC(=O)OC(N)CCl: 32
Cl.c1coc(C2CN2)c1 → NC(CCl)c1ccco1: 34
Cl.c1cc(C2CN2)ccn1 → NC(CCl)c1ccncc1: 35